Calculated reactions (electronic energies, gas phase; products apart; closed-shell steps only; ±0.03 eV)

C[C:1]1([CH2:2]N)C=CC=[C:3]1F>>C[C:1]1=CC=C[C:3]1(F)[CH2:2]N
broken C1–C2; formed C2–C3
ΔE = -0.09 eV, Ea = 1.50 eV

C[C:1]1([CH2:2]N)C(F)=CC=[CH:3]1>>C[C:1]1=C(F)C=C[CH:3]1[CH2:2]N
broken C1–C2; formed C2–C3
ΔE = -0.14 eV, Ea = 1.70 eV

C[C:1]1([CH2:2][NH2:3])C=C[CH:4]=C1F>>C[C:1]1=C(F)[CH2:4]C=C1.[CH2:2]=[NH:3]
broken C1–C2, N3–H5; formed C4–H5
ΔE = 0.88 eV, Ea = 1.82 eV

NC[C:2]1([CH3:1])C=CC=[C:3]1F>>NC[C:2]1=CC=C[C:3]1(F)[CH3:1]
broken C1–C2; formed C1–C3
ΔE = -0.04 eV, Ea = 1.96 eV

NC[C:2]1([CH3:1])C(F)=CC=[CH:3]1>>NC[C:2]1=C(F)C=C[CH:3]1[CH3:1]
broken C1–C2; formed C1–C3
ΔE = -0.07 eV, Ea = 2.05 eV

C[C:1]1([CH2:2][NH2:3])C=CC=C1F>>C[CH:1]1C=CC=C1F.[CH2:2]=[NH:3]
broken C1–C2, N3–H4; formed C1–H4
ΔE = 0.99 eV, Ea = 4.11 eV

* * *

O=[C:2]([NH:1]c1cccc(-c2ccc(F)cc2)c1)[CH3:3]>>O=[C:2]=[N:1]c1cccc(-c2ccc(F)cc2)c1.[CH4:3]
broken N1–H4, C2–C3; formed C3–H4
ΔE = 0.65 eV, Ea = 3.65 eV